Easiest reactions found, calculated (electronic energies, gas phase; products apart; machine-learned potential, ±0.6 kcal/mol)

O=C(O)/N=C\C#CF
  OC1=NC=C=C(F)O1   ΔE 6.9 kcal/mol, barrier 19.8 kcal/mol  (ring closure (ring of 6))
  Oc1ncc([C]F)o1   ΔE 11.1 kcal/mol, barrier 22.4 kcal/mol  (ring closure (ring of 5))
  O=C=N/C=C(\O)[C]F   ΔE 13.4 kcal/mol, barrier 41.9 kcal/mol  ([1,4] shift of a group)
  O=C=NC=C=C(O)F   ΔE -14.5 kcal/mol, barrier 42.9 kcal/mol  ([1,5] shift of a group)
  O=C=NC(O)C#CF   ΔE 5.0 kcal/mol, barrier 54.2 kcal/mol  ([1,3] shift of a group)

---

OC(F)C1=NC1
  CC#N.O=CF   ΔE -39.4 kcal/mol, barrier 42.4 kcal/mol
  F.O=CC1=NC1   ΔE 11.3 kcal/mol, barrier 48.6 kcal/mol  (loss of hydrogen fluoride)
  C1=NC1.O=CF   ΔE 8.7 kcal/mol, barrier 82.7 kcal/mol
  F.O/C=C1C=N\1   ΔE 31.3 kcal/mol, barrier 86.6 kcal/mol  (loss of hydrogen fluoride)
  O/C(F)=C1C=N/1.[H][H]   ΔE 53.9 kcal/mol, barrier 94.3 kcal/mol  (loss of hydrogen)

---

N[C@@]1(S)COO[C@]1(Br)CO
  Br.C=O.N=C(S)C(=O)CO   ΔE -30.6 kcal/mol, barrier 14.4 kcal/mol
  [NH3+][C@@]1([S-])COO[C@]1(Br)CO   ΔE 8.9 kcal/mol, barrier 28.5 kcal/mol  ([1,3] hydrogen shift)

---

C[C@@H]([C@H](C)PN)[C@@H](N)Cl
  C[C@H](C=N)[C@H](C)PN.Cl   ΔE 17.9 kcal/mol, barrier 21.7 kcal/mol  (loss of hydrogen chloride)
  C/C(=C\N)C(C)PN.Cl   ΔE 16.9 kcal/mol, barrier 25.7 kcal/mol  (loss of hydrogen chloride)
  C/C=C(\C)C(N)Cl.NP   ΔE 30.6 kcal/mol, barrier 58.1 kcal/mol
  C/C(=C/N)C(C)PN.Cl   ΔE 15.3 kcal/mol, barrier 79.4 kcal/mol  (loss of hydrogen chloride)
  CCC(C)C=N.NPCl   ΔE 3.0 kcal/mol, barrier 83.6 kcal/mol